[R]C(N)(O)CC1CC1 (loss of ammonia): computed barriers against R (gas phase, electronic energies; lowest routes found; ±0.03 eV)

R = methylthio: CSC(N)(O)CC1CC1 → CSC(=O)CC1CC1.N

barrier, eV
NCC(N)(O)CC1CC1 → N.NCC(=O)CC1CC1: 1.64
NC(O)(CC1CC1)c1cccs1 → N.O=C(CC1CC1)c1cccs1: 1.73
CSC(N)(O)CC1CC1 → CSC(=O)CC1CC1.N: 1.75
NC(O)CC1CC1 → N.O=CCC1CC1: 1.82
N[C@](O)(CC1CC1)[C@H]1CO1 → N.O=C(CC1CC1)C1CO1: 1.83
NC(O)(CO)CC1CC1 → N.O=C(CO)CC1CC1: 1.85